Easiest reactions found, calculated (gas phase, no zero-point energy; products apart, ions in contact; machine-learned potential, ±2 kcal/mol)

**CC(O)(N=S)NO**
- CC(O)(N=[SH+])N[O-]: ΔE 7.1 kcal/mol   barrier 16.7 kcal/mol  ([1,5] hydrogen shift)
- CC(=O)NO.N=S: ΔE 6.3 kcal/mol   barrier 40.0 kcal/mol
- CC(=N)O.N#[S+].[OH-]: ΔE 27.5 kcal/mol   barrier 44.0 kcal/mol
- C/C(N=S)=[NH+]\[O-].O: ΔE 9.3 kcal/mol   barrier 45.3 kcal/mol  (loss of water)
- CC1(O)N(O)N1S: ΔE 12.7 kcal/mol   barrier 48.4 kcal/mol
- CC1(O)NOSN1: ΔE -14.2 kcal/mol   barrier 49.0 kcal/mol
- C/C(N=S)=N/O.O: ΔE 8.7 kcal/mol   barrier 59.4 kcal/mol  (loss of water)
- C/C(N=S)=N\O.O: ΔE 6.2 kcal/mol   barrier 59.6 kcal/mol  (loss of water)